Easiest reactions found, calculated (gas phase, no zero-point energy; reactants and products apart)

**CSN(C)CN.N#CC1C=C1S**
- CSN(C)C[NH2+][C@]1(S)[CH-][C@@H]1C#N: activation energy 109 ± 4 kJ/mol, ΔE 71 ± 4 kJ/mol  (addition)


**C#CC1(C)CCC1=C=N**
- C=C1[C@@]2(C#N)CC[C@@]12C: activation energy 134 ± 3 kJ/mol, ΔE -111 ± 3 kJ/mol
- CC1=C=CNC#CCC1: activation energy 172 ± 3 kJ/mol, ΔE 33 ± 3 kJ/mol  ([3,3] sigmatropic shift)
- C#C[C@]1(C)CC[C@]12C=N2: activation energy 270 ± 3 kJ/mol, ΔE 51 ± 3 kJ/mol


**CC1NCP(CN)S1**
- C/C=N/CP(S)CN: activation energy 136 ± 2 kJ/mol, ΔE 50 ± 2 kJ/mol
- C/C=[NH+]/CP([S-])CN: activation energy 157 ± 2 kJ/mol, ΔE 103 ± 2 kJ/mol  (ring opening)
- C=CNCP(S)CN: activation energy 207 ± 2 kJ/mol, ΔE 83 ± 2 kJ/mol
- CC1NC[NH2+]C[P-]S1: activation energy 247 ± 2 kJ/mol, ΔE 166 ± 2 kJ/mol  ([1,3] shift of a group)
- C[C@H]1NCP[C@H](N)S1: activation energy 270 ± 3 kJ/mol, ΔE 66 ± 2 kJ/mol
- C/C=N\C.NCP=S: activation energy 367 ± 2 kJ/mol, ΔE 157 ± 2 kJ/mol
- CC(=S)NCPCN: activation energy 381 ± 2 kJ/mol, ΔE 63 ± 2 kJ/mol


**C#CNC(OC)=C(C)C**
- C=[C-]/[NH+]=C(/OC)C(=C)C: activation energy 171 ± 3 kJ/mol, ΔE 107 ± 3 kJ/mol  ([1,6] hydrogen shift)
- COC(C=C=N)=C(C)C: activation energy 303 ± 9 kJ/mol, ΔE -83 ± 3 kJ/mol  ([1,3] shift of a group)
- CC(C)=C=O.CC=C=N: activation energy 323 ± 9 kJ/mol, ΔE -44 ± 3 kJ/mol